Ring opening, calculated (gas phase, electronic energies; closed-shell steps only; ±0.6 kcal/mol)

barrier, reaction energy in kcal/mol
C[BH-](C(N)C=N)[N+]1=CCC1OF | C=C/[N+](=C\OF)[BH-](C)C(N)C=N | 48 | 4
C=C[C@H]1CN1[C@@H](C)Cl | C=C[CH-][N+](=C)C(C)Cl | 44 | 21
CN1NC1N | C[N-]NC=[NH2+] | 36 | 7
C[C@H]1N=C2CON[C@H]21 | C/C=N\C1=CNOC1 | 26 | -19
OC1C=NC2=C(CS2)S1 | O/C=C\N=C1\SCC1=S | 23 | 0
CNCC(F)C1=NNCC1 | C=[NH+][N-]C(=C)C(F)CNC | 69 | 38
CC1(C2=CN2)C=CO1 | C/C(=C/C=O)C1=CN1 | 20 | -30
S=C1CC=C1S | C=CC(S)=C=S | 31 | 2
C1=C2SCN2OC1 | C=CC1=[N+]([O-])CS1 | 26 | -10
NNC1(Br)CC(F)=C1O | C=C(F)/C(O)=C(/Br)NN | 36 | -3